Isomers by computed energy, kcal/mol (gas phase, no zero-point energy; best shapes found; machine-learned potential)

C=C(C)CNC(=O)CN  0.0
CC1=CNC(O)(CN)C1  4.6 ± 0.6
CC(C)=C/N=C(\O)CN  10.9 ± 0.6
CC1(C)CN/C(=C\N)O1  11.8 ± 0.6
C=C1CNC(O)(CN)C1  12.0 ± 0.6
C=C(C)C/N=C(/O)CN  16.9 ± 0.6
C=C(C)COC(=N)CN  19.1 ± 0.6

C=CPC(Cl)CCC(N)=O  0.0
C=CP[C@@H]1CC[C@](N)(Cl)O1  15.8 ± 0.7
C=CPC(O)CCC(=N)Cl  25.6 ± 0.7
C=CPC(O)C/C=C(/N)Cl  30.8 ± 0.7

CS[C@@H]1BN(C)[C@@H](N)O1  0.0
CNBC(OC=N)SC  6.3 ± 0.6
CN(C=N)[BH-]1C(O)[S+]1C  8.8 ± 0.6
CSC(O)BN(C)C=N  9.3 ± 0.6

CC1=C(C=S)N(O)C=CC1  0.0
C=C1CC=CN(O)/C1=C/S  6.9 ± 0.7
C=C1CC[C@@H]2N(O)[C@]12C=S  17.1 ± 0.7
CC1=C(C=[SH+])N([O-])C=CC1  29.9 ± 2.2